Lowest calculated barriers found (electronic energies, gas phase; products apart; closed-shell steps only; ±4 kJ/mol)

Start: CN(CC#N)C(=O)CC(C)(C)C

| product | reaction energy (kJ/mol) | barrier (kJ/mol) |
|---|---|---|
| C/N=C(\CC(C)(C)C)OCC#N | 70 | 285 |
| C=C=N.C=NC(=O)CC(C)(C)C | 202 | 316 |
| CN1CC(=N)C(C(C)(C)C)C1=O | -32 | 378 |